Computed reactions, easiest found (electronic energies, gas phase; reactants and products apart; machine-learned potential, ±2 kJ/mol)

{
  "reactant": "C=C/C(=C(/[SiH3])CC)N(C)CC",
  "reactions_kj_mol": [
    {
      "product": "C/C=C([SiH3])\\C(=C/C)N(C)CC",
      "barrier": 156,
      "reaction_energy": -23,
      "type": "[1,5] hydrogen shift"
    },
    {
      "product": "C=C.C=C/C(=N\\C)C([SiH3])CC",
      "barrier": 224,
      "reaction_energy": 74,
      "type": "loss of ethylene"
    }
  ]
}

{
  "reactant": "CC/C(=C/O)N1N=CN1Cl",
  "reactions_kj_mol": [
    {
      "product": "CCC(=C/O)/N=N/C=N/Cl",
      "barrier": 19,
      "reaction_energy": -144,
      "type": "ring opening"
    },
    {
      "product": "CC/C(C=O)=N\\N(Cl)C=N",
      "barrier": 136,
      "reaction_energy": -155
    }
  ]
}

{
  "reactant": "CC(O)(F)C1(C)CC1",
  "reactions_kj_mol": [
    {
      "product": "CC(=O)C1(C)CC1.F",
      "barrier": 157,
      "reaction_energy": 30,
      "type": "loss of hydrogen fluoride"
    },
    {
      "product": "C=C(O)C1(C)CC1.F",
      "barrier": 217,
      "reaction_energy": 83,
      "type": "loss of hydrogen fluoride"
    },
    {
      "product": "CC[C@]1(C)O[C@]1(C)F",
      "barrier": 252,
      "reaction_energy": 20
    },
    {
      "product": "CC[C@]1(C)O[C@@]1(C)F",
      "barrier": 269,
      "reaction_energy": 20
    },
    {
      "product": "C=C(F)C1(C)CC1.O",
      "barrier": 313,
      "reaction_energy": 99,
      "type": "loss of water"
    },
    {
      "product": "C.CC1(C(=O)F)CC1",
      "barrier": 350,
      "reaction_energy": 5,
      "type": "loss of methane"
    }
  ]
}

{
  "reactant": "CC(=C=N)SS.OCNCS",
  "reactions_kj_mol": [
    {
      "product": "CC(C#N)SS.OCNCS",
      "barrier": 125,
      "reaction_energy": -97
    },
    {
      "product": "C/C(SS)=C(/N)SCNCO",
      "barrier": 162,
      "reaction_energy": -135,
      "type": "addition"
    },
    {
      "product": "CC(SS)C(=N)SCNCO",
      "barrier": 179,
      "reaction_energy": -159,
      "type": "addition"
    },
    {
      "product": "CC(SS)N(CO)CS.[C-]#[NH+]",
      "barrier": 344,
      "reaction_energy": 6
    }
  ]
}

{
  "reactant": "C=C/C=N\\C(C)(C)N",
  "reactions_kj_mol": [
    {
      "product": "CC1(C)[N-]C=CC[NH2+]1",
      "barrier": 128,
      "reaction_energy": 87,
      "type": "ring closure (ring of 6)"
    },
    {
      "product": "C=C=CN=C(C)C.N",
      "barrier": 291,
      "reaction_energy": 108,
      "type": "loss of ammonia"
    },
    {
      "product": "C=C[C]NC(C)(C)N",
      "barrier": 334,
      "reaction_energy": 111,
      "type": "[1,2] hydrogen shift"
    }
  ]
}

{
  "reactant": "C#CCC(N)CNC",
  "reactions_kj_mol": [
    {
      "product": "C=C=C.CNCC=N",
      "barrier": 215,
      "reaction_energy": 89
    },
    {
      "product": "CN1C=CCC(N)C1",
      "barrier": 334,
      "reaction_energy": -138
    },
    {
      "product": "C#CCCN.C=NC",
      "barrier": 445,
      "reaction_energy": 91
    }
  ]
}

{
  "reactant": "C/C(S)=C/P.O=C1CC=C1Cl",
  "reactions_kj_mol": [
    {
      "product": "C[C@](S)(C=P)[C@@]1(Cl)CCC1=O",
      "barrier": 72,
      "reaction_energy": -100,
      "type": "addition"
    },
    {
      "product": "CC(=[SH+])[C@H](P)[C@H]1CC([O-])=C1Cl",
      "barrier": 87,
      "reaction_energy": 69,
      "type": "addition"
    },
    {
      "product": "CC(=S)[C@H](P)[C@]1(Cl)CCC1=O",
      "barrier": 94,
      "reaction_energy": -116,
      "type": "addition"
    },
    {
      "product": "CC(=S)[C@H](P)[C@@]1(Cl)CCC1=O",
      "barrier": 98,
      "reaction_energy": -116,
      "type": "addition"
    },
    {
      "product": "CC(=S)[C@H](P)[C@@H]1CC(=O)[C@H]1Cl",
      "barrier": 115,
      "reaction_energy": -115,
      "type": "addition"
    }
  ]
}

{
  "reactant": "CCOC(O)Br",
  "reactions_kj_mol": [
    {
      "product": "Br.CCOC=O",
      "barrier": 67,
      "reaction_energy": -8,
      "type": "loss of hydrogen bromide"
    },
    {
      "product": "CCO.O=CBr",
      "barrier": 195,
      "reaction_energy": 50,
      "type": "loss of ethanol"
    },
    {
      "product": "C=C.OC(O)Br",
      "barrier": 292,
      "reaction_energy": 81,
      "type": "loss of ethylene"
    },
    {
      "product": "CCOC(=O)Br.[H][H]",
      "barrier": 360,
      "reaction_energy": 51,
      "type": "loss of hydrogen"
    }
  ]
}